Computed reactions and their energies (electronic energies, gas phase; products apart, ions in contact; closed-shell steps only; ±2 kJ/mol)

**S=CC1(Br)CCOC1**
* S=C[C@H]1CCO[C@H]1Br, ΔE -19 kJ/mol
* C=COC/C(Br)=C\S, ΔE 68 kJ/mol
* SCC1(Br)C=COC1, ΔE -23 kJ/mol
* S=C[C@H]1COC[C@H]1Br, ΔE 5 kJ/mol
* S=CC1=CC[OH+]C1.[Br-], ΔE 207 kJ/mol  (loss of bromide)
* C=CC(Br)(C=S)CO, ΔE 33 kJ/mol
* CCC(Br)(C=O)C=S, ΔE -11 kJ/mol

---

**CN1[C@H]2CSC[C@@]2(F)[C@@]1(O)Cl**
* CN1C(=O)[C@]2(F)CSC[C@H]12.Cl, ΔE -33 kJ/mol  (loss of hydrogen chloride)
* CN[C@H]1CSC[C@@]1(F)C(=O)Cl, ΔE -46 kJ/mol
* CN[C@](O)(Cl)[C@@]1(F)C=CSC1, ΔE -36 kJ/mol

---

**CC(N)/C=C/C(=N)N**
* CC(N)C=C=C(N)N, ΔE 108 kJ/mol  ([1,3] hydrogen shift)
* CC(N)/C=C/C#N.N, ΔE 41 kJ/mol  (loss of ammonia)
* CC([NH3+])/[C-]=C/C(=N)N, ΔE 267 kJ/mol  ([1,3] hydrogen shift)